Isomers, calculated energies in kJ/mol (electronic energies, gas phase; best shapes found; from a machine-learned potential, ±2 kJ/mol)

isomer,energy
NC(=O)C(O)C=O,0
NC(=O)/C(O)=C\O,10
N/C(O)=C(\O)C=O,39
N=C(O)C(O)C=O,57
N=C1O[C@@H](O)[C@@H]1O,127

---

isomer,energy
C=CC(C)=C1OCO1,0
CC1=CCC12OCO2,37
C/C=C(/C)[C@]12O[C@@H]1O2,165